Calculated reactions, lowest barriers found (gas phase, electronic energies; products apart; from a machine-learned potential)

# N[C@H]1C=NC2=CNC[C@]21O
* N/C=C/[N-]C1=C(O)C[NH+]=C1, Ea = 48.7 ± 0.8 kcal/mol, reaction energy +32.5 ± 2.1 kcal/mol
* NC1C=Nc2c[nH]cc21.O, Ea = 53.4 ± 0.7 kcal/mol, reaction energy -7.5 ± 0.7 kcal/mol
* NC1=C2CNC=C2N=C1.O, Ea = 57.2 ± 0.8 kcal/mol, reaction energy -2.5 ± 0.7 kcal/mol
* N[C@H]1CN=C2C=[NH+]C[C@]21[O-], Ea = 61.7 ± 0.8 kcal/mol, reaction energy +42.1 ± 2.1 kcal/mol